Calculated reactions (gas phase, no zero-point energy; closed-shell steps only; from a machine-learned potential)

From ClC1=NOCCC1

| product | barrier (eV) | kind |
|---|---|---|
| C=C.C=C(Cl)N=O | 2.85 ± 0.02 | retro-[4+2] cycloaddition |
| C=CC/C(Cl)=N\O | 3.55 ± 0.02 |  |
| C=CCC(Cl)N=O | 3.69 ± 0.02 |  |
| C1=CCCON=1.Cl | 4.01 ± 0.02 | loss of hydrogen chloride |
| CC/C=C(/Cl)N=O | 4.15 ± 0.02 |  |

From OCCCC(F)=C1CC1

| product | barrier (eV) | kind |
|---|---|---|
| F.OCCC=C=C1CC1 | 2.79 ± 0.03 | loss of hydrogen fluoride |
| FC1CCCOC12CC2 | 3.21 ± 0.03 |  |
| C=C/C=C(/F)CCCO | 3.60 ± 0.03 |  |
| C=O.CCC(F)=C1CC1 | 4.01 ± 0.09 | loss of formaldehyde |

From O=C(O)C12CCBCC1=CO2

| product | barrier (eV) | kind |
|---|---|---|
| O=CC1=C(C(=O)O)CCBC1 | 1.11 ± 0.03 | ring opening |
| O=C1O[C@H]2O[C@@]13CCBC[C@H]23 | 1.66 ± 0.03 |  |
| B1CCC2=C(C1)CO2.O=C=O | 2.14 ± 0.03 | loss of carbon dioxide |
| C#CC[BH-]1CCC(=O)C(=O)[OH+]1 | 3.20 ± 0.03 |  |

From CC[SiH2]N(CS)C1[BH2-][NH+]1S

| product | barrier (eV) | kind |
|---|---|---|
| CC[SiH2][NH+](CS)C1[BH2-]N1S | 1.85 ± 0.03 | [1,3] hydrogen shift |
| CC[SiH2]SCNC1[BH2-][NH+]1S | 1.86 ± 0.03 |  |

From CCC1=C(C)CSC1P

| product | barrier (eV) | kind |
|---|---|---|
| CCc1cscc1C.P | 2.19 ± 0.03 |  |
| CC/C(C=P)=C(\C)CS | 2.38 ± 0.03 |  |
| CC/C(=C\P)C(C)C=S | 2.78 ± 0.03 |  |
| C=C(C)C(CC)C(P)=S | 2.95 ± 0.03 |  |
| C=C(C)/C(CC)=C(/P)S | 3.04 ± 0.03 |  |
| C.C=C1CSC(P)C1=C | 3.53 ± 0.09 | loss of methane |

From S/N=C1\CC12C=C=CCO2

| product | barrier (eV) | kind |
|---|---|---|
| C#CC=C.O=C1C/C1=N\S | 1.50 ± 0.03 | retro-[4+2] cycloaddition |